Lowest calculated barriers found (electronic energies, gas phase; products apart; closed-shell steps only; ±0.9 kcal/mol)

N#Cc1ccc(CC(O)CCl)cc1

| product | barrier (kcal/mol) | reaction energy (kcal/mol) | kind |
|---|---|---|---|
| C=C1C=CC(C#N)=CC1.O=CCCl | 60.9 | 50.4 |  |
| C=C(O)Cc1ccc(C#N)cc1.Cl | 65.9 | 14.8 | loss of hydrogen chloride |
| N#Cc1ccc(C/C=C/Cl)cc1.O | 73.8 | 16.1 | loss of water |
| C=C1C=CC(C#N)=CC1.O/C=C/Cl | 80.0 | 59.0 |  |
| CCl.N#Cc1ccc(CC=O)cc1 | 95.2 | 17.8 | loss of chloromethane |
| CCl.N#Cc1ccc(/C=C/O)cc1 | 106.4 | 22.2 | loss of chloromethane |

---

C#CCC(O)CP(C)C

| product | barrier (kcal/mol) | reaction energy (kcal/mol) | kind |
|---|---|---|---|
| C=C=C.CP(C)CC=O | 46.5 | 15.0 |  |
| C#C/C=C/CP(C)C.O | 67.3 | 12.0 | loss of water |
| C=C1CC(CP(C)C)O1 | 78.8 | -7.8 |  |
| C#CC.CP(C)CC=O | 90.3 | 13.6 |  |
| C#CCC=O.CP(C)C | 90.5 | 16.3 |  |